Lowest calculated barriers found (gas phase, no zero-point energy; products apart; closed-shell steps only)

reactant: C[Si](C)(C)/C(=C/S(C)(=O)=O)C1CC1
product: C[Si](C)(C)C1CC/C1=C/S(C)(=O)=O
reaction energy: -26 ± 4 kJ/mol
barrier: 260 ± 9 kJ/mol

reactant: C[Si](C)(C)/C(=C/S(C)(=O)=O)C1CC1
product: C[Si](C)(C)C1=CCCOS(C)(=O)=C1
reaction energy: +94 ± 4 kJ/mol
barrier: 273 ± 9 kJ/mol

reactant: C[Si](C)(C)/C(=C/S(C)(=O)=O)C1CC1
product: C.C[Si](C)(C)C#CC1CC1.O=S=O
reaction energy: +79 ± 4 kJ/mol
barrier: 375 ± 9 kJ/mol